Addition, calculated barrier (gas phase, electronic energies; relative to separate molecules; closed-shell steps only; from a machine-learned potential)

(barrier; kcal/mol)
N=CS.O=CO → NC(S)OC=O: 9.3 ± 0.4
C=CC(=C)C.N=CC(=O)O → C=CC(C)(C)OC(=O)C=N: 30.2 ± 0.7
CNC.N#CCC=N → CN(C)C(N)CC#N: 32.0 ± 0.6
O=C/C=C\F.SSC1=NNC1 → O=C[C@H](CF)[C@]1(SS)CN=N1: 32.2 ± 0.8
C=COC.N=CS → COC(C)SC=N: 33.6 ± 0.5
C=N.O=COO → C=NC(O)OO: 34.7 ± 0.4
N=CC(N)=O.O=[O+][O-] → N=CC(=O)NOOO: 35.3 ± 2.1
CCO.N=CCc1ccccc1 → CCOC(N)Cc1ccccc1: 37.3 ± 0.8
C=C(Cl)C(N)F.CN/C=C/CF → C/N=C/[C@H](CF)[C@](C)(Cl)[C@@H](N)F: 37.4 ± 0.8
N=CCN.NN → NCC(N)NN: 39.7 ± 0.4
CC#CC=N.NO → CC#CC(N)NO: 40.1 ± 0.5
C=C(C)C=N.Nc1ccccc1 → CC(C)(C=N)C1C=CC=CC1=N: 40.1 ± 0.8
CCC=N.NO → CCC(N)NO: 40.2 ± 0.4
CC(=O)O.N=CF → C=C(O)OC(N)F: 40.4 ± 0.5
CC1(P)CC1=O.S=C=C=CCCl → C[C@]1(P)C[C@H]1OC(=C=S)/C=C\Cl: 43.5 ± 0.8
C=C(C)C=N.P → CC(C=N)CP: 45.8 ± 0.4
COC=N.P → COC(N)P: 45.8 ± 0.4
Cl.N=Cc1ccc(F)cc1 → N=C[C@@H]1C=C[C@@](F)(Cl)C=C1: 48.1 ± 0.7
C=CC=C.COc1ccc(C=N)cc1 → C/C=C\Cc1cc(OC)ccc1C=N: 49.0 ± 2.2
C#N.N=CCF → C=NN/C=C/F: 56.9 ± 0.5
COC=N.c1ccoc1 → COC(=N)C1C=CCO1: 57.9 ± 0.6
C=C(C)C=N.c1ccncc1 → CC(C)=CNc1ccccn1: 58.4 ± 0.8
CC(O)C#N.CCCS → CCCSN[C]C(C)O: 60.0 ± 0.7
COCC=N.Oc1ccccc1 → COCC(=N)[C@@H]1C=C[C@@H](O)C=C1: 65.5 ± 0.9
N#CC=N.Nc1ccccc1 → N=C=C=NC1CC=CC=C1N: 71.0 ± 0.8